Calculated reaction energies (electronic energies, gas phase; products apart; closed-shell steps only)

Reactant: CC(C)(S)C1CC=C1N
Product: CC1(C)S[C@]2(N)CC[C@H]12
Reaction energy: -3.6 ± 0.6 kcal/mol

Reactant: CC(C)(S)C1CC=C1N
Product: C=C/C(N)=C/C(C)(C)S
Reaction energy: -7.1 ± 0.6 kcal/mol

Reactant: CC(C)(S)C1CC=C1N
Product: C=C(C)S.NC1=CCC1
Reaction energy: +27.0 ± 0.6 kcal/mol

Reactant: CC(C)(S)C1CC=C1N
Product: CC(C)(S)C1CCC1=N
Reaction energy: -3.7 ± 0.6 kcal/mol

Reactant: CC(C)(S)C1CC=C1N
Product: CC(C)(S)CCC=C=N
Reaction energy: +3.1 ± 0.6 kcal/mol


Reactant: CN(S)C(=S)CCN
Product: C=C(S)N(C)S.C=N
Reaction energy: +38.5 ± 0.6 kcal/mol

Reactant: CN(S)C(=S)CCN
Product: CN(S)/C([S-])=C/C[NH3+]
Reaction energy: +21.6 ± 0.6 kcal/mol

Reactant: CN(S)C(=S)CCN
Product: CN(S)/C(S)=C/CN
Reaction energy: +15.7 ± 0.6 kcal/mol

Reactant: CN(S)C(=S)CCN
Product: C[N+](=S)C([S-])CCN
Reaction energy: +34.0 ± 2.1 kcal/mol

Reactant: CN(S)C(=S)CCN
Product: C[NH+]([S-])/C(S)=C/CN
Reaction energy: +24.9 ± 0.6 kcal/mol


Reactant: CN(Cc1ccncc1)C(=O)CCCl
Product: C=C1C=CN=CC1O/C(CCCl)=N/C
Reaction energy: +48.6 ± 1.0 kcal/mol

Reactant: CN(Cc1ccncc1)C(=O)CCCl
Product: C=C1C=CN=CC1.C=NC(=O)CCCl
Reaction energy: +57.1 ± 1.0 kcal/mol